Easiest reactions found, calculated (gas phase, no zero-point energy; relative to separate molecules; products apart, ions in contact)

# C=C(C)N(C)P.C=CC#CNN
  CN(P)C1(C)CC=C=C(NN)C1   barrier 24.5 ± 0.8 kcal/mol, ΔE -22.1 ± 0.8 kcal/mol  ([4+2] cycloaddition)
  C=CC(=C=NN)C(C)(C)N(C)P   barrier 24.8 ± 0.8 kcal/mol, ΔE -32.7 ± 0.8 kcal/mol  (addition)

---

# CC1(C)C(=O)C=C1CN
  CC(C)=C(C=C=O)CN   barrier 32.1 ± 0.6 kcal/mol, ΔE +2.3 ± 0.7 kcal/mol  (ring opening)
  CC1(C)C(=O)CC12CN2   barrier 74.3 ± 0.6 kcal/mol, ΔE +11.9 ± 0.6 kcal/mol
  CC1(C)C(O)=CC12CN2   barrier 89.2 ± 0.7 kcal/mol, ΔE +25.2 ± 0.6 kcal/mol
  CC(C)/C(C=C=O)=C/N   barrier 98.8 ± 2.1 kcal/mol, ΔE -2.0 ± 0.6 kcal/mol

---

# CCC(C)P1CC1=O
  C=C(O)/P=C(\C)CC   barrier 46.8 ± 0.6 kcal/mol, ΔE -1.1 ± 0.6 kcal/mol
  C[C@H]1PCC(=O)[C@@H]1C   barrier 59.8 ± 0.6 kcal/mol, ΔE -33.0 ± 0.6 kcal/mol

---

# C[C@H]1CCC(F)=N[C@]1(O)Cl
  CC1CCC(F)=NC1=O.Cl   barrier 27.6 ± 0.7 kcal/mol, ΔE +5.8 ± 0.7 kcal/mol  (loss of hydrogen chloride)
  CC1CC=C(F)N=C1O.Cl   barrier 28.7 ± 0.7 kcal/mol, ΔE +14.6 ± 0.7 kcal/mol  (loss of hydrogen chloride)
  CC1=C(O)N=C(F)CC1.Cl   barrier 29.9 ± 0.7 kcal/mol, ΔE +16.5 ± 0.7 kcal/mol  (loss of hydrogen chloride)
  CC1CC=C(F)N=C1Cl.O   barrier 61.8 ± 0.7 kcal/mol, ΔE +23.9 ± 0.7 kcal/mol  (loss of water)
  C[C@H]1CC=C(F)N[C@]1(O)Cl   barrier 87.6 ± 0.7 kcal/mol, ΔE +8.5 ± 0.7 kcal/mol
  CCCC/C(F)=N\C(=O)Cl   barrier 90.4 ± 0.7 kcal/mol, ΔE +6.8 ± 0.7 kcal/mol
  C[C@H]1CC=C=N[C@]1(O)Cl.F   barrier 90.6 ± 0.7 kcal/mol, ΔE +61.8 ± 0.7 kcal/mol  (loss of hydrogen fluoride)

---

# C/C=C1\N=C=CCCC1C
  CC=C=C(C)CCCC#N   barrier 49.0 ± 0.7 kcal/mol, ΔE -15.6 ± 0.7 kcal/mol
  C/C=C1/[C@H](C)CC[C@H]1C#N   barrier 52.4 ± 2.1 kcal/mol, ΔE -41.8 ± 0.7 kcal/mol  ([1,3] shift of a group)
  C=C[C@]12N=C1CCC[C@@H]2C   barrier 61.9 ± 0.7 kcal/mol, ΔE +2.6 ± 0.7 kcal/mol
  C=CC1=NC=CCCC1C   barrier 63.5 ± 0.7 kcal/mol, ΔE -18.4 ± 0.7 kcal/mol  ([1,5] hydrogen shift)

---

# C[N+](C)=CCCN
  C=C[NH+](C)C.C=N   barrier 34.1 ± 0.5 kcal/mol, ΔE +20.0 ± 0.5 kcal/mol
  CN(C)CCC=[NH2+]   barrier 42.0 ± 0.5 kcal/mol, ΔE +17.1 ± 0.5 kcal/mol  ([1,3] hydrogen shift)
  C[NH+](C)C1CCN1   barrier 42.0 ± 0.5 kcal/mol, ΔE +12.6 ± 0.5 kcal/mol
  C[N+](C)=CC[C]N.[H][H]   barrier 88.6 ± 0.5 kcal/mol, ΔE +64.1 ± 0.5 kcal/mol  (loss of hydrogen)